Calculated relative energies of isomers, kcal/mol (gas phase, electronic energies; best shapes found; from a machine-learned potential)

C=C(C)C(C)(C)C(=C)C  0.0
C=C1CC(C)(C)C1(C)C  2.1 ± 0.4
CC1=CC(C)(C)C1(C)C  3.0 ± 0.4

CCCC(C)CC=O  0.0
CCCC(C)/C=C/O  8.8 ± 0.3
CCC[C@H]1C[C@@H](O)C1  12.6 ± 0.3

FC1=C2SSN=C2CCC1  0.0
FC1=C([S-])C(=[N+]=S)CCC1  47.7 ± 2.1
F[C@@]12CCC[C@]1(N=S)C2=S  70.8 ± 2.1

CCC1OC=NC=C1C  0.0
C=C1C=NCOC1CC  9.3 ± 0.6
C=NCC(=C)C(=O)CC  14.7 ± 0.6